Easiest reactions found, calculated (electronic energies, gas phase; relative to separate molecules; products apart, ions in contact; closed-shell steps only)

**CCC1=C([SiH3])C(O)(SC)CC1**

| product | barrier (kcal/mol) | reaction energy (kcal/mol) |
|---|---|---|
| CCC1=C([SiH3])C(=O)CC1.CS | 40.5 ± 0.8 | 5.9 ± 0.8 |
| C=S.CCC1CCC(O)=C1[SiH3] | 43.2 ± 0.8 | 26.8 ± 0.8 |
| CCC1=C([SiH3])C(O)=CC1.CS | 53.3 ± 0.8 | 20.4 ± 0.8 |
| CCC1=CCC(SC)=C1[SiH3].O | 66.1 ± 0.8 | 11.5 ± 0.8 |
| CC[C@H]1CC[C@]2(SC)O[C@]12[SiH3] | 73.6 ± 0.8 | 16.6 ± 0.8 |
| CCC1=C([SiH3])C(=S)CC1.CO | 78.7 ± 0.8 | 17.5 ± 0.8 |
| CC/C(=C\[SiH3])CCC(=O)SC | 78.7 ± 0.8 | 1.0 ± 0.8 |
| CCC(CC)=C([SiH3])C(=O)SC | 81.7 ± 0.8 | 0.8 ± 0.8 |
| C.C=C1CCC(O)(SC)C1=[SiH2] | 84.1 ± 2.1 | 40.7 ± 0.8 |

**C[C@](N)(CN)[C@@]1(C)C[SiH2]1**

| product | barrier (kcal/mol) | reaction energy (kcal/mol) |
|---|---|---|
| C/C(=C/[SiH3])C(C)(N)CN | 55.8 ± 0.6 | -12.3 ± 0.6 |
| C=CC(C)(N)CN.C=[SiH2] | 84.4 ± 2.1 | 34.5 ± 0.6 |
| C=N.C[C@@H](N)[C@@]1(C)C[SiH2]1 | 103.9 ± 0.6 | 24.2 ± 0.6 |

**O=c1cc(S)oo1.O[C@@H]1C[C@H](O)C1**

| product | barrier (kcal/mol) | reaction energy (kcal/mol) |
|---|---|---|
| O=c1cc([S-])oo1.O[C@@H]1C[C@H]([OH2+])C1 | 11.4 ± 0.9 | 8.8 ± 0.9 |
| O[C@]1(O[C@@H]2C[C@H](O)C2)C=C(S)OO1 | 41.5 ± 0.9 | 5.5 ± 0.9 |

**C[SiH2]C([SiH3])=C(C)C**

| product | barrier (kcal/mol) | reaction energy (kcal/mol) |
|---|---|---|
| C[Si@H]1[C@@H]([SiH3])C1(C)C | 68.4 ± 0.5 | 8.3 ± 0.5 |
| CC(C)=C=[SiH2].C[SiH3] | 75.4 ± 0.5 | 56.5 ± 0.5 |
| C=C(C)C([SiH3])[SiH2]C | 77.1 ± 0.5 | -0.8 ± 0.5 |
| C.C=C=C([SiH3])[SiH2]C | 101.7 ± 2.1 | 26.6 ± 0.5 |

**C=C(F)/C=N\C**

| product | barrier (kcal/mol) | reaction energy (kcal/mol) |
|---|---|---|
| C=N/C=C(\C)F | 37.2 ± 0.4 | -6.2 ± 0.4 |

**ClCC1=C2NC2OCN1**

| product | barrier (kcal/mol) | reaction energy (kcal/mol) |
|---|---|---|
| C=O.N=C(CCl)C1=CN1 | 56.2 ± 0.6 | 35.0 ± 0.6 |
| OCN/C(CCl)=C1C=N\1 | 64.4 ± 0.7 | 1.1 ± 0.6 |

**C/C=C1\B(C)O[C@H](C)[C@H]1Cl**

| product | barrier (kcal/mol) | reaction energy (kcal/mol) |
|---|---|---|
| C/C=C1/C=C(C)OB1C.Cl | 51.4 ± 0.7 | 12.1 ± 0.7 |
| C=CC(Cl)/C(=C/C)B(C)O | 73.4 ± 0.7 | 14.3 ± 0.7 |
| CB1O[C@H](C)[C@@]2(Cl)[C@H](C)[C@@H]12 | 74.3 ± 0.8 | 7.4 ± 0.7 |
| C=COB(C)/C(=C\Cl)CC | 76.5 ± 0.7 | 24.3 ± 0.7 |
| CBOC(C)C(Cl)=C=CC | 84.5 ± 0.7 | 42.9 ± 0.7 |
| C/C=C(Cl)/C(=C/C)B(C)O | 87.2 ± 0.7 | 8.4 ± 0.7 |

**CC=C=NC#CC#COCC**

| product | barrier (kcal/mol) | reaction energy (kcal/mol) |
|---|---|---|
| C#CN=C=C(C)C#COCC | 83.8 ± 2.1 | 5.9 ± 0.8 |